Loss of carbon dioxide, calculated barrier (gas phase, no zero-point energy; closed-shell steps only; from a machine-learned potential, ±0.03 eV)

barrier in eV
C/C=C(\C(=O)O)C(C)=S → CC=C=C(C)S.O=C=O: 1.58
COC(=O)SC(=O)Cl → COC(=S)Cl.O=C=O: 3.14
C/C=C(/CCl)C(=O)O → C/C=C/CCl.O=C=O: 2.95
C/N=C/C(O)C(=O)O → C/N=C/CO.O=C=O: 3.49
C/C=C(\C(=O)O)C(C)=S → C/C=C/C(C)=S.O=C=O: 2.87
CCCC/C(CO)=N/C(=O)O → CCCCC(=N)CO.O=C=O: 1.77